Lowest calculated barriers found (electronic energies, gas phase; reactants and products apart; closed-shell steps only; from a machine-learned potential)

reaction, barrier, reaction energy (kcal/mol)
CC1=CC1.NO >> CC1([NH2+]O)[CH-]C1  29.3 ± 0.4  25.7 ± 0.4
CC1=CC1.NO >> C[C@H]1C[C@@H]1ON  48.9 ± 0.4  -38.5 ± 0.4
CS(=O)C1=CC1.NO >> C[S+](O)[C-]1CC1ON  17.2 ± 0.6  -9.6 ± 0.6
C1=C(c2ccco2)C1.NO >> NOC1(c2ccco2)CC1  42.8 ± 0.7  -37.6 ± 0.7
C1=C(c2ccco2)C1.NO >> NOC1(C2=CC2)CC=CO1  53.1 ± 0.7  0.7 ± 0.7
C1=C(c2ccco2)C1.NO >> NOC1CC=C(C2=CC2)O1  53.5 ± 0.7  -6.4 ± 0.7
FC(F)C1=CC1.NO >> NO[C@H]1C[C@@H]1C(F)F  37.3 ± 0.6  -44.8 ± 0.6
FC(F)C1=CC1.NO >> NOC1(C(F)F)CC1  42.9 ± 0.6  -45.5 ± 0.6
NO.[SiH3]C1=CC1 >> NO[SiH2]C1=CC1.[H][H]  37.8 ± 0.4  -16.7 ± 0.4
NO.[SiH3]C1=CC1 >> NOC1([SiH3])CC1  45.4 ± 0.4  -35.0 ± 0.4
CC#CC1=CC1.NO >> C/C(=[C-]/C1=CC1)[NH2+]O  30.8 ± 0.6  25.1 ± 0.6
CC#CC1=CC1.NO >> CC(=C=C1CC1)ON  52.7 ± 0.6  -29.1 ± 0.6
C1=CC1.NO >> NOC1CC1  41.0 ± 0.4  -42.0 ± 0.3
NC(=O)C1=CC1.NO >> N/C([O-])=C1\CC1[NH2+]O  18.1 ± 0.6  9.2 ± 0.6
NC(=O)C1=CC1.NO >> N/C(O)=C1\CC1NO  19.3 ± 0.6  -16.2 ± 0.6
NC(=O)C1=CC1.NO >> NOC1(C(N)=O)CC1  38.8 ± 0.6  -45.5 ± 0.6
FC(F)(F)OC1=CC1.c1c[nH]cn1 >> FC(F)(F)OC1(C2C=NC=N2)CC1  39.0 ± 0.9  -35.7 ± 0.9
ClC1=CC1.c1c[nH]cn1 >> Cl[C@]12C[C@H]1[C@@H]1C=N[C@H]2N1  17.4 ± 0.6  -28.2 ± 0.6
ClC1=CC1.c1c[nH]cn1 >> ClC1=C[C@H]1[C@H]1CNC=N1  37.6 ± 0.7  -4.3 ± 0.6
ClC1=CC1.c1c[nH]cn1 >> Cl[C@H]1C[C@@H]1[C@@H]1C=NC=N1  40.9 ± 0.6  -35.7 ± 0.6
FC1=CC1.c1c[nH]cn1 >> F[C@]12C[C@H]1[C@@H]1C=N[C@H]2N1  17.8 ± 0.7  -30.2 ± 0.6
FC1=CC1.c1c[nH]cn1 >> F[C@]12C[C@H]1[C@H]1N=C[C@@H]2N1  18.9 ± 0.7  -25.8 ± 0.6
FC1=CC1.c1c[nH]cn1 >> FC1(N2C=CNC2)C=C1  40.7 ± 0.6  3.2 ± 0.6
FC1=CC1.c1c[nH]cn1 >> F[C@H]1C[C@@H]1[C@@H]1C=NC=N1  43.0 ± 0.7  -38.2 ± 0.6
N#CCC1=CC1.c1c[nH]cn1 >> N#CC[C@]12C[C@H]1[C@H]1N=C[C@@H]2N1  15.0 ± 0.8  -24.8 ± 0.8
N#CCC1=CC1.c1c[nH]cn1 >> N#CCC1(C2CNC=N2)C=C1  36.2 ± 0.8  -5.7 ± 0.8
N#CCC1=CC1.c1c[nH]cn1 >> C(=CC1=CC1)=NC1CN=CN1  45.3 ± 0.8  19.0 ± 0.8